Computed reactions and their energies (electronic energies, gas phase; products apart; ±0.4 kcal/mol)

product, reaction energy (kcal/mol)

N=c1ocno1
N=C=O.N=C=O	-45.6
C#[N+][O-].N=C=O	+24.4
N=c1o[c-][nH+]o1	+33.8